Calculated barriers (gas phase, electronic energies; closed-shell steps only; from a machine-learned potential)

{"reactant": "C/N=C/CC(C)(C)C1(C)CS1", "reactions_kcal_mol": [{"product": "C=C(CS)C(C)(C)C/C=N/C", "barrier": 57, "error": 1}, {"product": "C/N=C/CC(C)(C)/C(C)=C/S", "barrier": 57, "error": 2}, {"product": "C/N=C/CC(C)(C)/C(C)=C\\S", "barrier": 58, "error": 2}, {"product": "[CH2-]/[S+]=C(\\C)C(C)(C)C/C=N/C", "barrier": 58, "error": 1, "type": "ring opening"}]}